Computed reactant, transition state and product (gas phase, electronic energies; ±0.6 kcal/mol)

C=CC(OC=N)C1CC1 → O=CNC/C=C/C1CC1 ([3,3] sigmatropic shift)

Start (Å)
C 1.43 -0.27 -2.33
C 0.64 -0.67 -1.34
C 0.32 0.18 -0.15
O -1.10 0.47 -0.14
C -1.50 1.54 -0.83
N -0.71 2.33 -1.44
C 0.64 -0.52 1.14
C -0.33 -1.48 1.77
C -0.05 -0.16 2.42
H 1.65 -0.92 -3.16
H 1.85 0.72 -2.33
H 0.19 -1.66 -1.34
H 0.86 1.13 -0.22
H -2.58 1.63 -0.78
H -1.25 3.07 -1.88
H 1.69 -0.78 1.22
H -1.29 -1.60 1.29
H 0.07 -2.38 2.22
H 0.54 -0.15 3.33
H -0.83 0.58 2.37

Saddle point (Å), 38.3 kcal/mol above the start
C 1.01 0.47 -2.21
C 0.90 -0.39 -1.15
C 0.90 0.19 0.12
O -0.75 1.18 0.14
C -1.37 1.21 -0.98
N -0.79 1.55 -2.10
C 0.76 -0.64 1.35
C -0.51 -1.37 1.68
C -0.05 -0.22 2.54
H 0.89 0.13 -3.23
H 1.55 1.40 -2.09
H 0.44 -1.36 -1.28
H 1.46 1.11 0.24
H -2.41 0.87 -0.97
H -1.42 1.41 -2.88
H 1.68 -1.17 1.57
H -1.36 -1.18 1.04
H -0.43 -2.37 2.07
H 0.35 -0.45 3.51
H -0.61 0.70 2.45

Product (Å), -15.4 kcal/mol from the start
C 0.27 0.92 -1.92
C 0.39 -0.16 -0.89
C 1.08 -0.02 0.24
O -0.96 2.98 -0.43
C -1.60 2.36 -1.25
N -1.10 1.39 -2.06
C 1.19 -1.03 1.32
C 0.15 -2.10 1.49
C 0.23 -0.97 2.48
H 0.60 0.56 -2.89
H 0.88 1.77 -1.64
H -0.13 -1.10 -1.09
H 1.59 0.93 0.43
H -2.67 2.54 -1.43
H -1.75 0.89 -2.64
H 2.20 -1.31 1.58
H -0.68 -2.11 0.81
H 0.49 -3.08 1.81
H 0.61 -1.17 3.47
H -0.55 -0.22 2.42

Bond lengths, start to saddle to product (Å; atoms in order): C3–O4 1.45, 1.92, 3.68; C1–N6 3.48, 2.10, 1.46